Isomers by computed energy, kcal/mol (gas phase, electronic energies; best shapes found)

| isomer | energy |
|---|---|
| C[C@@]1(CO)SNC[C@@H]1O | 0.0 |
| C[C@]1(SN)COC[C@@H]1O | 3.3 ± 0.6 |
| CC(COCC=O)SN | 13.1 ± 0.6 |

---

| isomer | energy |
|---|---|
| CC(C)(C)/[NH+]=C/C[N+](=O)[O-] | 0.0 |
| CC(C)(C)[NH+]1CC1[N+](=O)[O-] | 21.0 ± 0.7 |
| CC(C)(C)[NH+]1C=[N+]([O-])OC1 | 27.2 ± 0.7 |
| CC(C)(C)[NH+]1C/C1=[N+](/[O-])O | 49.0 ± 0.7 |

---

| isomer | energy |
|---|---|
| [NH2+]=[Si-]C1CC1 | 0.0 |
| N[Si@@H]1[C@H]2C[C@H]21 | 6.7 ± 0.3 |
| N=[SiH]C1CC1 | 13.4 ± 0.4 |
| N[SiH]=C1CC1 | 22.4 ± 0.3 |

---

| isomer | energy |
|---|---|
| O=C1CC(=S)[C@H]2C[C@@H]12 | 0.0 |
| O=C1C=C2SC2CC1 | 9.1 ± 0.6 |
| O=C=CC(=S)C1CC1 | 15.9 ± 0.6 |
| O=C1[C@@H]2CC[C@H]1C2=S | 16.6 ± 0.6 |
| O=C=C=C(S)C1CC1 | 33.9 ± 0.6 |
| O=C/C=C1/SC12CC2 | 36.0 ± 0.6 |

---

| isomer | energy |
|---|---|
| C=C(C(=O)F)C(Br)CF | 0.0 |
| CC(C(=O)F)/C(F)=C/Br | 1.9 ± 0.6 |
| C[C@]1(C(=O)F)[C@H](F)[C@H]1Br | 10.2 ± 0.6 |
| CC(/C(F)=C\Br)=C(/O)F | 20.2 ± 0.6 |

---

| isomer | energy |
|---|---|
| COC(Cl)C(=O)CC1=CC1 | 0.0 |
| COC(Cl)/C(O)=C/C1=CC1 | 3.3 ± 0.7 |
| CO[C@H](Cl)[C@H]1C=C2C[C@H]2O1 | 18.4 ± 0.7 |

---

| isomer | energy |
|---|---|
| C=C(CC)C(C)(C)CC | 0.0 |
| C=CC(C)C(C)(C)CC | 1.9 ± 0.4 |
| CCC(C)(C)C1(C)CC1 | 6.5 ± 0.4 |

---

| isomer | energy |
|---|---|
| C[C@H]1C[SiH2][C@@H]2C=N[C@H]12 | 0.0 |
| C=C(C)/C=N/C=C\[SiH3] | 9.9 ± 0.6 |
| [C-]#[N+]C(C[SiH3])C(=C)C | 17.1 ± 0.6 |
| C=C(C)[C@H]1N=C[C@H]1[SiH3] | 24.1 ± 0.6 |

---

| isomer | energy |
|---|---|
| CNC1=NCOC1 | 0.0 |
| CN1COCC1=N | 2.9 ± 0.5 |
| C/N=C1\COCN1 | 7.4 ± 0.5 |
| C=N/C(=C\O)NC | 18.8 ± 0.5 |
| C=NC(C=O)NC | 19.7 ± 0.5 |
| CN=C=NCOC | 23.5 ± 0.5 |

---

| isomer | energy |
|---|---|
| O[C@H]1C2=C(CCOC2)N[C@H]1S | 0.0 |
| O[C@H]1[C@H]2COCC=C2N[C@H]1S | 1.9 ± 0.8 |
| C/C=C1/N[C@@H](S)[C@@H](O)/C1=C/O | 6.0 ± 0.8 |
| C=CC1=C(CO)[C@H](O)[C@H](S)N1 | 7.6 ± 0.8 |
| C=C1/C(=C\CO)N[C@@H](S)[C@H]1O | 9.0 ± 0.8 |
| C=CC1=[NH+][C@@H]([S-])[C@@H](O)[C@@H]1CO | 18.8 ± 0.8 |